Computed reactant, transition state and product (gas phase, electronic energies; ±6 kJ/mol)

CN(C)CC(Br)C=O → CN(C)C/C(Br)=C\O ([1,3] hydrogen shift)

Reactant (Å):
C -0.201 0.255 0.751
C 0.483 -1.014 1.207
C 1.974 -1.004 0.946
O 2.582 -0.012 0.637
N -0.266 0.227 -0.703
C -1.504 -0.371 -1.166
C -0.071 1.544 -1.281
Br 0.326 -1.259 3.142
H 0.401 1.102 1.074
H -1.192 0.344 1.213
H 0.032 -1.904 0.776
H 2.483 -1.970 1.088
H -2.382 0.242 -0.913
H -1.639 -1.354 -0.718
H -1.469 -0.495 -2.247
H -0.855 2.254 -0.981
H 0.897 1.932 -0.970
H -0.081 1.466 -2.367

Transition state (Å), 183 kJ/mol above it:
C -0.197 0.397 0.885
C 0.682 -0.777 1.256
C 2.106 -0.549 1.206
O 2.612 0.392 0.602
N -0.462 0.015 -0.560
C -1.863 -0.291 -0.841
C 0.145 0.919 -1.542
Br 0.073 -1.908 2.682
H 0.330 1.348 0.918
H -1.129 0.442 1.439
H 0.240 -0.977 -0.147
H 2.735 -1.321 1.676
H -2.476 0.608 -0.760
H -2.212 -1.032 -0.126
H -1.948 -0.692 -1.848
H -0.394 1.868 -1.571
H 1.180 1.088 -1.259
H 0.098 0.454 -2.525

Product (Å), at 9 kJ/mol:
C -0.152 0.447 0.898
C 0.426 -0.793 1.519
C 1.382 -1.563 0.988
O 1.943 -1.363 -0.223
N -0.071 0.406 -0.564
C -1.063 -0.520 -1.100
C -0.273 1.737 -1.118
Br -0.207 -1.196 3.255
H 0.408 1.319 1.245
H -1.190 0.579 1.229
H 1.451 -0.613 -0.628
H 1.774 -2.422 1.512
H -2.083 -0.199 -0.855
H -0.899 -1.512 -0.686
H -0.962 -0.571 -2.183
H -1.257 2.145 -0.851
H 0.496 2.410 -0.746
H -0.202 1.691 -2.203

Bond lengths, start to saddle to product (Å; atoms in order): C2–H11 1.09, 1.48, 2.39; O4–H11 3.18, 2.84, 0.98


C=CC(=C=C=S)C(P)ON → C=C/C(=C\C#[S+])C(P)O[NH-] ([1,5] hydrogen shift)

Reactant (Å):
C -2.250 -1.423 -0.722
C -1.492 -1.313 0.379
C -0.440 -0.324 0.576
C 0.183 -0.235 1.757
C 0.875 -0.012 2.792
S 1.742 0.250 4.083
C -0.043 0.599 -0.553
P 1.040 -0.347 -1.791
O 0.609 1.764 -0.097
N 2.011 1.507 0.084
H -2.129 -0.777 -1.579
H -3.023 -2.176 -0.780
H -1.659 -1.981 1.213
H -0.941 0.964 -1.049
H 1.296 0.790 -2.588
H -0.056 -0.753 -2.592
H 2.433 2.390 -0.183
H 2.132 1.415 1.090

Transition state (Å), 145 kJ/mol above it:
C -2.433 -0.961 -0.269
C -1.474 -0.727 0.644
C -0.191 -0.129 0.372
C 0.797 -0.025 1.346
C 0.982 -0.668 2.481
S 1.402 -1.430 3.769
C 0.142 0.531 -0.921
P 1.532 -0.320 -1.858
O 0.472 1.876 -0.530
N 1.756 1.916 -0.001
H -2.320 -0.693 -1.310
H -3.359 -1.437 0.018
H -1.632 -1.034 1.672
H -0.736 0.652 -1.548
H 1.408 0.463 -3.030
H 0.649 -1.317 -2.342
H 1.718 2.786 0.538
H 1.575 0.859 1.006

Product (Å), at 109 kJ/mol:
C -2.348 -1.030 -0.255
C -1.331 -0.884 0.629
C -0.132 -0.138 0.441
C 0.880 -0.094 1.436
C 0.837 -0.710 2.621
S 0.804 -1.439 3.988
C 0.132 0.608 -0.826
P 1.492 -0.222 -1.824
O 0.442 1.987 -0.521
N 1.776 2.202 -0.429
H -2.351 -0.560 -1.226
H -3.205 -1.634 -0.000
H -1.419 -1.400 1.580
H -0.774 0.684 -1.416
H 1.309 0.542 -3.001
H 0.603 -1.239 -2.251
H 1.795 3.186 -0.145
H 1.779 0.483 1.237

Changing bonds at start, saddle and product (Å; atoms numbered as listed): N10–H18 1.02, 1.47, 2.39; C4–H18 2.64, 1.23, 1.09